Calculated reaction energies (gas phase, no zero-point energy; reactants and products apart; closed-shell steps only; from a machine-learned potential, ±3 kJ/mol)

reactant: CN(C)[CH:4]=[CH2:3].CO[N+](=[O:1])[O-:2]
product: CON1[O:1][CH:4](N(C)C)[CH2:3][O:2]1
bonds: formed O1–C4, O2–C3
reaction energy: -37 kJ/mol

reactant: CN(C)[CH:4]=[CH2:3].CO[N+:1](=O)[O-:2]
product: CO[N+:1]1([O-])[O:2][CH2:3][CH:4]1N(C)C
bonds: formed N1–C4, O2–C3
reaction energy: 40 kJ/mol


reactant: CN(C)[CH:4]=[CH2:3].Fc1ccc(CO[N+](=[O:1])[O-:2])cc1
product: CN(C)[CH:4]1[O:2]N(OCc2ccc(F)cc2)[O:1][CH2:3]1
bonds: formed O1–C3, O2–C4
reaction energy: -37 kJ/mol

reactant: C=C[N:3](C)C.O=[N+:1](OCc1ccc(F)cc1)[O-:2]
product: C=C[N+:3](C)(C)[O-:2].O=[N:1]OCc1ccc(F)cc1
bonds: broken N1–O2; formed O2–N3
reaction energy: 108 kJ/mol


reactant: O=[N+]([O-])OC[C:1](O)=[O:2].[NH3:3]
product: O=[N+]([O-])OC[C:1](O)([OH:2])[NH2:3]
bonds: broken N3–H4; formed C1–N3, O2–H4
reaction energy: 2 kJ/mol

reactant: O=[N+]([O-])OC[C:1](=O)[OH:2].[NH3:3]
product: O=[N+]([O-])OC[C:1](=O)[NH2:3].[OH2:2]
bonds: broken C1–O2, N3–H4; formed C1–N3, O2–H4
reaction energy: -12 kJ/mol

reactant: O=C(O)C[O:1][N+:2](=O)[O-].[NH3:3]
product: O=C(O)C[OH:1].O=[N+:2]([O-])[NH2:3]
bonds: broken O1–N2, N3–H4; formed O1–H4, N2–N3
reaction energy: -57 kJ/mol

reactant: O=C(O)CO[N+:1](=O)[O-:2].[NH3:3]
product: O=C(O)CO[N:1]=O.[O-:2][NH3+:3]
bonds: broken N1–O2; formed O2–N3
reaction energy: 162 kJ/mol


reactant: C[C:1](CCO[N+](=O)[O-])=[O:2].[NH3:3]
product: C[C:1](CCO[N+](=O)[O-])([OH:2])[NH2:3]
bonds: broken N3–H4; formed C1–N3, O2–H4
reaction energy: -33 kJ/mol

reactant: CC(=O)CC[O:1][N+:2](=O)[O-].[NH3:3]
product: CC(=O)CC[OH:1].O=[N+:2]([O-])[NH2:3]
bonds: broken O1–N2, N3–H4; formed O1–H4, N2–N3
reaction energy: -48 kJ/mol

reactant: CC(=O)CCO[N+:1](=O)[O-:2].[NH3:3]
product: CC(=O)CCO[N:1]=O.[O-:2][NH3+:3]
bonds: broken N1–O2; formed O2–N3
reaction energy: 163 kJ/mol


reactant: CSCO[N+](=[O:1])[O-:2].Nc1cc[cH:4][cH:3]c1
product: CSCON1[O:1][C@H:4]2C=CC(N)=C[C@H:3]2[O:2]1
bonds: formed O1–C4, O2–C3
reaction energy: 99 kJ/mol

reactant: CSCO[N+](=[O:1])[O-:2].Nc1ccc[cH:4][cH:3]1
product: CSCON1[O:1][C@H:4]2C=CC=C(N)[C@H:3]2[O:2]1
bonds: formed O1–C4, O2–C3
reaction energy: 88 kJ/mol


reactant: F[B:3](F)[F:4].O=CC[O:1][N+:2](=O)[O-]
product: O=CC[O:1][B:3](F)F.O=[N+:2]([O-])[F:4]
bonds: broken O1–N2, B3–F4; formed O1–B3, N2–F4
reaction energy: 69 kJ/mol


reactant: F[B:3](F)[F:4].O=[N+:2]([O-])[O:1]CB(O)O
product: O=[N+:2]([O-])[F:4].OB(O)C[O:1][B:3](F)F
bonds: broken O1–N2, B3–F4; formed O1–B3, N2–F4
reaction energy: 91 kJ/mol

reactant: F[B:4](F)[F:5].O=[N+:2]([O-])[O:1]CB(O)[OH:3]
product: O=[N+:2]([O-])[O:3]B(O)C[O:1][B:4](F)F.[FH:5]
bonds: broken O1–N2, O3–H6, B4–F5; formed O1–B4, N2–O3, H6–F5
reaction energy: 70 kJ/mol


reactant: C1=C[CH:4]=[CH:3]C1.CO[N+](=[O:1])[O-:2]
product: CON1[O:1][C@@H:4]2C=CC[C@@H:3]2[O:2]1
bonds: formed O1–C4, O2–C3
reaction energy: -33 kJ/mol

reactant: C1=[CH:3]C[CH:4]=C1.CO[N+:1]([O-])=[O:2]
product: CO[N+:1]1([O-])[O:2][CH:3]2C=C[CH:4]1C2
bonds: formed N1–C4, O2–C3
reaction energy: 43 kJ/mol